Calculated relative energies of isomers, kcal/mol (electronic energies, gas phase; best shapes found; machine-learned potential)

| isomer | energy |
|---|---|
| CC/N=C(\CC)CO | 0.0 |
| CCN/C(=C/O)CC | 7.1 ± 0.6 |
| CCNC1(CC)CO1 | 16.3 ± 0.6 |

| isomer | energy |
|---|---|
| C=CCC(F)Cl | 0.0 |
| C=C(Cl)CCF | 0.2 ± 0.4 |
| C/C(=C/Cl)CF | 0.7 ± 0.4 |
| C=CC(Cl)CF | 2.4 ± 0.4 |
| FC[C@@H]1C[C@H]1Cl | 9.5 ± 0.4 |

| isomer | energy |
|---|---|
| C/N=C/C#CCNC(C)=O | 0.0 |
| C/N=C/C#CC(N)C(C)=O | 12.5 ± 0.7 |
| C/N=C/C#C[C@@H]1N[C@]1(C)O | 30.5 ± 0.7 |

| isomer | energy |
|---|---|
| CC(CS[SiH3])/N=C/N | 0.0 |
| CC(CS)NC(=N)[SiH3] | 16.0 ± 0.6 |
| CC(CS)/N=C(/N)[SiH3] | 16.3 ± 0.6 |

| isomer | energy |
|---|---|
| O=C=CC(=O)O | 0.0 |
| O=C=C=C(O)O | 28.3 ± 0.2 |
| O=C(O)C#CO | 38.0 ± 0.2 |

| isomer | energy |
|---|---|
| O=C(/C=C1\CO1)NOCS | 0.0 |
| O=C(C#CCO)NOCS | 1.0 ± 0.7 |
| OCC#C/C(O)=N\OCS | 4.8 ± 0.7 |
| OCC#CC1(O)NOCS1 | 6.4 ± 0.7 |